Hydrogen transfer between molecules, calculated reaction energy and barrier (gas phase, electronic energies; relative to the pair in contact; products in contact; ±0.5 kcal/mol)

(reaction energy, barrier; kcal/mol)
C#CB(O)O.[C-]#N → C#CB([O-])O.C#N: 1, 2
C#CCC=C.C[S-] → C#C[CH-]C=C.CS: 12, 15
C#CCO.C=C[O-] → C=CO.[C-]#CCO: 10, 11
C#CCC#N.[BH4-] → B.C=[C-]CC#N: 17, 20
C#COC.[CH2-]C#N → CC#N.[C-]#COC: 2, 11
C#CCF.[C-]#N → C#N.[C-]#CCF: 10, 11
C#CS(C)=O.[C-]#N → C#N.[C-]#CS(C)=O: 2, 6
C#CCC(C)=O.C[S-] → C#C/C=C(/C)[O-].CS: 0, 9
C#Cc1ccc(F)cc1.[CH2-]C#N → C#Cc1[c-]cc(F)cc1.CC#N: 10, 17
C#Cc1cccs1.[O-]O → C#Cc1[c-]ccs1.OO: 0, 3